Computed barriers for different R in [R]C([O-])CC=C ([1,4] hydrogen shift) (gas phase, electronic energies; lowest routes found; machine-learned potential)

R = propynyl: C=CCC([O-])C#CC → C=[C-]CC(O)C#CC

R,barrier / kcal/mol,reaction energy / kcal/mol
H,21.6 ± 0.2,17.8 ± 0.2
methyl,22.0 ± 0.2,18.8 ± 0.2
propargyl,22.3 ± 0.3,20.4 ± 0.3
vinyl,22.5 ± 0.3,20.4 ± 0.3
ethyl,22.6 ± 0.3,19.9 ± 0.3
methoxymethyl,22.7 ± 0.3,20.9 ± 0.3
isopropenyl,22.8 ± 0.3,20.9 ± 0.3
tert-butyl,22.9 ± 0.4,20.9 ± 0.4
isopropyl,23.1 ± 0.3,21.3 ± 0.3
propynyl,23.3 ± 0.3,21.3 ± 0.3
cyclobutyl,23.4 ± 0.4,21.1 ± 0.4
aminomethyl,23.5 ± 0.5,21.4 ± 0.5
oxiranyl,23.6 ± 0.3,21.4 ± 0.3
allyl,23.8 ± 0.3,21.3 ± 0.3
cyclopropyl,23.8 ± 0.3,21.7 ± 0.3
ethynyl,23.8 ± 0.3,22.1 ± 0.3
trimethylsilyl,23.8 ± 0.6,22.1 ± 0.6
difluoromethyl,24.2 ± 0.6,22.7 ± 0.6
4-methylphenyl,24.4 ± 0.5,22.7 ± 0.5
benzyl,24.5 ± 0.5,22.8 ± 0.5
2-furyl,24.5 ± 0.4,23.1 ± 0.4
formyl,24.7 ± 0.3,24.0 ± 0.3
carboxy,24.7 ± 0.3,23.7 ± 0.3
amino,24.8 ± 0.4,22.6 ± 0.4
fluoromethyl,24.9 ± 0.5,22.6 ± 0.5
4-fluorophenyl,25.0 ± 0.8,23.6 ± 0.8
silyl,25.1 ± 0.4,23.6 ± 0.4
carboxymethyl,25.1 ± 0.4,23.2 ± 0.4
4-pyridyl,25.3 ± 0.8,24.1 ± 0.8
2-thienyl,25.4 ± 0.7,24.0 ± 0.7
phenyl,25.5 ± 0.5,24.0 ± 0.5
methoxycarbonyl,25.7 ± 0.4,23.9 ± 0.4
4-(trifluoromethyl)phenyl,25.7 ± 1.1,24.6 ± 1.1
trifluoromethyl,25.7 ± 0.6,25.2 ± 0.6
dimethylamino,25.9 ± 0.6,24.2 ± 0.6
2-oxopropyl,25.9 ± 0.4,24.5 ± 0.4
4-chlorophenyl,26.2 ± 0.8,24.1 ± 0.8
4-cyanophenyl,26.2 ± 0.9,25.3 ± 0.9
acetyl,26.4 ± 0.3,23.0 ± 0.3
cyano,26.7 ± 0.5,26.1 ± 0.5
hydroxymethyl,26.9 ± 0.3,25.8 ± 0.3
cyanomethyl,27.2 ± 0.6,25.7 ± 0.6
acetamido,27.9 ± 0.6,24.7 ± 0.6
dimethylphosphino,28.0 ± 0.6,25.9 ± 0.6
hydroxy,28.4 ± 0.3,25.2 ± 0.2
methoxy,28.6 ± 0.3,28.2 ± 0.3
chloromethyl,29.3 ± 0.5,27.5 ± 0.5